Dissociation: 8 computed examples (electronic energies, gas phase; products in contact; closed-shell steps only)

(barrier, reaction energy; kcal/mol)
CSC1C=C([O-])C(OC(F)(F)F)=CC1=O → C[S-].O=C1C=CC(=O)C(OC(F)(F)F)=C1: 4.3 ± 1.1, +2.8 ± 1.1
NC[NH+]=C=NCB(O)O → C=[NH2+].N=C=NCB(O)O: 7.1 ± 0.6, +6.1 ± 0.6
NCC(N)(Cl)CO → NCC(=[NH2+])CO.[Cl-]: 16.5 ± 0.5, +9.8 ± 0.5
C=C[C@](N)(Cl)[C@@H](N)CN → C=CC(=[NH2+])C(N)CN.[Cl-]: 24.4 ± 0.6, +6.7 ± 0.6
NOC1(C(N)=O)CC1 → NC([O-])=C1CC1.[NH2+]=O: 63.2 ± 2.1, +61.3 ± 2.1
C=C(CC[SiH3])NC(N)Cl → C=C(CC[SiH3])NC=[NH2+].[Cl-]: 10.6 ± 0.6, +3.5 ± 0.6
C=C(Cl)/C(C)=C(/C)N → C=C=C(C)C(C)=[NH2+].[Cl-]: 25.3 ± 0.6, +20.2 ± 0.6
C=C(OC)SC → C=C=[S+]C.C[O-]: 102.2 ± 2.0, +95.6 ± 2.0